Computed reactions and their energies (electronic energies, gas phase; reactants and products apart; closed-shell steps only; from a machine-learned potential)

CC(=[CH2:1])[C@@H:2](C)[C@:3](C)(CN)[NH2:4]>>CC([CH3:1])=[CH:2]C.C[C:3](CN)=[NH:4]
broken C2–C3, N4–H5; formed C1–H5
reaction energy +53 ± 3 kJ/mol

C=C(C)[C@@H](C)[C@@:1](C)([NH2:2])[CH2:3]N>>C=C(C)C(C)[C:1](C)=[NH:2].N[CH3:3]
broken C1–C3, N2–H4; formed C3–H4
reaction energy +65 ± 3 kJ/mol

C=C(C)[C@@H](C)[C@@:1](CN)([CH3:2])[NH2:3]>>C=C(C)C(C)[C:1](CN)=[NH:3].[CH4:2]
broken C1–C2, N3–H4; formed C2–H4
reaction energy +47 ± 3 kJ/mol

C=C(C)[C@@H:1](C)[C@:2](C)(CN)[NH2:3]>>C=C(C)[CH2:1]C.C[C:2](CN)=[NH:3]
broken C1–C2, N3–H4; formed C1–H4
reaction energy +57 ± 3 kJ/mol

C/[N:1]=C(\ON)[OH:2].NP1C=N[C:3]1=[O:4]>>C[N:1](C(ON)=[O:2])[C:3]1([OH:4])N=CP1N
broken O2–H5; formed N1–C3, H5–O4
reaction energy -144 ± 4 kJ/mol

C/N=C(\ON)[OH:1].NP1C=N[C:2]1=[O:3]>>C/N=C(\ON)[O:1][C:2]1([OH:3])N=CP1N
broken O1–H4; formed O1–C2, H4–O3
reaction energy -23 ± 4 kJ/mol

CC[C@@H]1C(=[C:1]=N)[CH2:2][O:3][C@H:4]1C>>CCC(C([CH:1]=N)=[CH2:2])[C:4](C)=[O:3]
broken C2–O3, C4–H5; formed C1–H5
reaction energy -59 ± 3 kJ/mol

CC[C@@H]1C(=C=N)[CH2:1][O:2][C@H:3]1C>>CCC(C(=C=N)[CH:1]=[O:2])[CH2:3]C
broken C1–H4, O2–C3; formed C3–H4
reaction energy -28 ± 3 kJ/mol

C=[N:1]/C(C)=C\[OH:2]>>C=[NH+:1]/C(C)=C\[O-:2]
broken O2–H3; formed N1–H3
reaction energy +37 ± 2 kJ/mol

C/C(=C/[OH:2])N=[CH2:1]>>C/C(C=[O:2])=N/[CH3:1]
broken O2–H3; formed C1–H3
reaction energy +3 ± 2 kJ/mol

C(=C(/[N:2]=[CH2:1])[CH3:3])/[OH:4]>>C(C([NH:2][CH3:1])=[CH2:3])=[O:4]
broken C3–H5, O4–H6; formed C1–H5, N2–H6
reaction energy -22 ± 2 kJ/mol

C=N/C([CH3:1])=[CH:2]\O>>C=NC(=[CH2:1])[CH2:2]O
broken C1–H3; formed C2–H3
reaction energy +45 ± 2 kJ/mol